Calculated reactions, lowest barriers found (gas phase, no zero-point energy; products apart; closed-shell steps only)

reaction, reaction energy, barrier (kJ/mol)
C=C=C(F)/N=C(/Cl)NO >> C=C/C(F)=N\C(Cl)=N\O  -135 ± 3  55 ± 3
C=C=C(F)/N=C(/Cl)NO >> C=C(O)/C(F)=N\C(=N)Cl  -277 ± 3  179 ± 9
CC[C@@H]1O[C@H](C)[C@H](F)S1 >> C/C=C/O[C@H](C)[C@H](F)S  91 ± 3  265 ± 3
CC[C@@H]1O[C@H](C)[C@H](F)S1 >> C=C[C@H](F)S[C@@H](O)CC  67 ± 3  305 ± 3
CC[C@@H]1O[C@H](C)[C@H](F)S1 >> C/C=C/S[C@@H](F)[C@@H](C)O  58 ± 3  307 ± 3
CC[C@@H]1O[C@H](C)[C@H](F)S1 >> CCC(S)O/C(C)=C\F  97 ± 3  349 ± 9
CN(C)CC(=O)OC(=O)CC(F)(F)F >> C=C(O)OC(=O)CC(F)(F)F.C=NC  129 ± 4  290 ± 4